Isomers, calculated energies in kcal/mol (gas phase, electronic energies; best shapes found; machine-learned potential, ±0.6 kcal/mol)

C#C/N=C/N(C)CC < C#CN(/C=N/C)CC < C=NC1C(=C)N1CC
0.0, 4.2, 13.1

C[C@H](OCO)[C@]1(O)CS1 < C/C(OCO)=C(/O)CS < C=C(O)C(C)(S)OCO
0.0, 2.0, 4.6

C=CC(O)(O)CC=N < C=CC1(O)CCNO1 < C=CC(=O)CCNO < C/C=C(/O)C/C=[NH+]\[O-] < C[C@H]1N2CC[C@@]1(O)O2 < C[C@H]1O[C@]12CCNO2
0.0, 26.7, 32.2, 33.8, 35.9, 38.7

C#CC(=N\OC)/C(C)=C/C < C#CC(=N\OC)/C(C)=C\C < C#CC1=C(C)C(C)N1OC < C=C=C1C(=C)C(C)N1OC
0.0, 3.5, 20.3, 21.7

COCC1=C(N)CCP1 < CO[C@]1(N)CCP2C[C@H]21 < C=C1PCCC1(N)OC < C=CC(N)(OC)C(C)=P
0.0, 1.2, 2.8, 26.9

CCCC1SCCC1=N < CC1CCSCCC1=N < CC1CCSCC=C1N < C[C@H]1C[C@H]2SCC[C@@]12N < CCS[C@@H]1C[C@H](C)C1=N < C=C[C@@]1(N)[C@@H](C)C[C@H]1S < C[C@H]1C=C[C@@]1(N)CCS
0.0, 1.3, 4.7, 6.3, 20.1, 26.8, 32.5

O=C1C[C@@H](Br)S[C@H]1Cl < O[C@@]1(Cl)C=C[C@@H](Br)S1 < Cl[C@]12O[C@H]1C[C@@H](Br)S2
0.0, 8.2, 25.7

C#C[C@@]12CC[C@@H](CC1)[C@H]2C < C#C[C@@H]1CC[C@@H](C=C)CC1 < C#CC(CC)CCC=C=C
0.0, 10.9, 43.1

C=C1CC(=O)C(C)C1=C < C=C1[C@H]2C[C@]1(C)CC2=O < C#CC1(C)CCC(=O)C1 < C#CC1(C)CC=C(O)C1
0.0, 12.8, 13.7, 26.0

Clc1cccs1 < S=C(Cl)C1C=C1 < SC(Cl)=C1C=C1
0.0, 60.6, 72.0